[1,3] hydrogen shift, calculated barrier and reaction energy (gas phase, electronic energies; closed-shell steps only; machine-learned potential, ±0.6 kcal/mol)

barrier, reaction energy in kcal/mol
C/N=N\[C@H](S)[C@@H](C)CCl | C/N=[NH+]\[C@H]([S-])[C@@H](C)CCl | 29.1 | 17.0
CC(C)(C)C/[O+]=C/[Si](C)(C)C | CC(C)(C)/C=[O+]\C[Si](C)(C)C | 38.9 | 3.1
CNN(C)C1=C(N)NCC=C1 | CNN(C)C1=C([NH3+])[N-]CC=C1 | 58.3 | 37.2
CC1=C(N)NC(C)OC1 | CC1=C([NH3+])[N-]C(C)OC1 | 58.6 | 48.2
CN(S)C(=N)CC=S | CN(S)C(=N)/C=C/S | 59.2 | -1.7
CCCC(=S)C(C)(N)F | CC/C=C(\S)C(C)(N)F | 61.5 | -1.2
NCC1CC(O)=CO1 | NCC1CC(=O)CO1 | 65.0 | -13.8
CC(=O)N1CPC1(C)Cl | C=C(O)N1CPC1(C)Cl | 67.4 | 22.8
C/C=N/N=C(\Cl)C(C)N | C=CN/N=C(\Cl)C(C)N | 69.0 | 6.6
C[C@H](N)[C@@](C)(S)CC=O | C[C@H](N)[C@@](C)(S)/C=C/O | 70.1 | 9.8